Reactions found by calculation (gas phase, no zero-point energy)

C/C(=C1/[NH:2][O:3]1)[OH:1]>>CC(C([NH2:2])=[O:3])=[O:1]
broken O1–H4, N2–O3; formed N2–H4
barrier 10 ± 2 kcal/mol; energy change -96 ± 1 kcal/mol

C/C(=C1\O[NH:2]1)[OH:1]>>C/C(=C1\O[NH2+:2]1)[O-:1]
broken O1–H3; formed N2–H3
barrier 40 ± 1 kcal/mol; energy change 26 ± 1 kcal/mol